Calculated reactions, lowest barriers found (electronic energies, gas phase; products apart; closed-shell steps only)

reactant: O=C1CN2CN=C=C12
product: C=[N+]1CC([O-])=C1C#N
barrier: 23 ± 9 kJ/mol
reaction energy: -268 ± 9 kJ/mol

reactant: O=C1CN2CN=C=C12
product: C=NCN=C=C=C=O
barrier: 120 ± 9 kJ/mol
reaction energy: -228 ± 9 kJ/mol

reactant: C[C@@]1(F)C[C@@]1(O)F
product: CC1(F)CC1=O.F
barrier: 226 ± 2 kJ/mol
reaction energy: +89 ± 2 kJ/mol

reactant: C[C@@]1(F)C[C@@]1(O)F
product: C=C1CC1(O)F.F
barrier: 285 ± 2 kJ/mol
reaction energy: +107 ± 2 kJ/mol

reactant: C[C@@]1(F)C[C@@]1(O)F
product: CC1(F)C=C1O.F
barrier: 295 ± 2 kJ/mol
reaction energy: +129 ± 2 kJ/mol

reactant: C[C@@]1(F)C[C@@]1(O)F
product: CC1=CC1(O)F.F
barrier: 308 ± 2 kJ/mol
reaction energy: +109 ± 2 kJ/mol

reactant: O=C(Br)[C@@H]1[C@@H]2S[C@@H]21
product: BrC1=CC2[CH-][S+]2O1
barrier: 110 ± 2 kJ/mol
reaction energy: +104 ± 2 kJ/mol

reactant: O=C(Br)[C@@H]1[C@@H]2S[C@@H]21
product: O=C(Br)/C=C/C=S
barrier: 122 ± 2 kJ/mol
reaction energy: -121 ± 2 kJ/mol

reactant: O=C(Br)[C@@H]1[C@@H]2S[C@@H]21
product: BrC1C=CS1.[C-]#[O+]
barrier: 192 ± 2 kJ/mol
reaction energy: -49 ± 2 kJ/mol

reactant: O=C(Br)[C@@H]1[C@@H]2S[C@@H]21
product: O=C1S[C@@H]2[C@H](Br)[C@H]12
barrier: 236 ± 2 kJ/mol
reaction energy: -72 ± 2 kJ/mol

reactant: O=C(Br)[C@@H]1[C@@H]2S[C@@H]21
product: O=C(Br)SC1C=C1
barrier: 261 ± 2 kJ/mol
reaction energy: +17 ± 2 kJ/mol

reactant: C=C[C@H]([C@H](C)N)[C@@H](S)CON
product: C=C/C(=C/C)C(S)CON.N
barrier: 256 ± 3 kJ/mol
reaction energy: +44 ± 3 kJ/mol

reactant: OC[S+]1[BH2-]C1Cl
product: ClC1[BH2-]SC[OH+]1
barrier: 130 ± 2 kJ/mol
reaction energy: +78 ± 2 kJ/mol

reactant: OC[S+]1[BH2-]C1Cl
product: OCSBCCl
barrier: 131 ± 2 kJ/mol
reaction energy: -108 ± 2 kJ/mol

reactant: OC[S+]1[BH2-]C1Cl
product: OC[S+]1C[BH-]1Cl
barrier: 280 ± 2 kJ/mol
reaction energy: -142 ± 2 kJ/mol

reactant: N=C1CC=C(Br)O1
product: N=C1CC1C(=O)Br
barrier: 181 ± 2 kJ/mol
reaction energy: +79 ± 2 kJ/mol

reactant: N=C1CC=C(Br)O1
product: N=C/C=C\C(=O)Br
barrier: 278 ± 2 kJ/mol
reaction energy: 0 ± 2 kJ/mol

reactant: N=C1CC=C(Br)O1
product: N=C=CCC(=O)Br
barrier: 297 ± 2 kJ/mol
reaction energy: +30 ± 2 kJ/mol

reactant: N=C1CC=C(Br)O1
product: BrC1=C[C@@H]2N[C@@H]2O1
barrier: 313 ± 9 kJ/mol
reaction energy: +110 ± 2 kJ/mol

reactant: N=C1CC=C(Br)O1
product: BrC1=CCN=CO1
barrier: 411 ± 9 kJ/mol
reaction energy: +27 ± 2 kJ/mol

reactant: N=C1CC=C(Br)O1
product: C/C=C(/Br)OC#N
barrier: 435 ± 2 kJ/mol
reaction energy: +97 ± 2 kJ/mol